Calculated barriers (electronic energies, gas phase; relative to separate molecules; closed-shell steps only; ±0.8 kcal/mol)

reactant: CC1SNN1C.FC1(Cl)C=C1
product: CC1S[NH+](C2[CH-]C2(F)Cl)N1C
barrier: 21.4 kcal/mol


reactant: C=NO[Si@@H](SC)C(=O)[C@H](C)O
product: C#N.CS[Si@H](O)C(=O)[C@H](C)O
barrier: 56.7 kcal/mol


reactant: C=C/C=C(/NO)C(=C)C
product: CC1=C(NO)C=CCC1
barrier: 30.9 kcal/mol